Calculated reactions, lowest barriers found (electronic energies, gas phase; products apart; ±0.5 kcal/mol)

**C#CC(C)(O)/C(C)=C\O**
1. C#C/C(C)=C(/C)C=O.O; activation energy 33 kcal/mol   ΔE = 0 kcal/mol
2. C#C.C/C(O)=C(\C)C=O; activation energy 52 kcal/mol   ΔE = 3 kcal/mol
3. C.C#C/C(O)=C(/C)C=O; activation energy 63 kcal/mol   ΔE = 4 kcal/mol
4. C.C#C/C(O)=C(\C)C=O; activation energy 68 kcal/mol   ΔE = 6 kcal/mol
5. C=C1OC1(C)/C(C)=C\O; activation energy 70 kcal/mol   ΔE = -1 kcal/mol
6. C#CC(=C)/C(C)=C\O.O; activation energy 70 kcal/mol   ΔE = 11 kcal/mol